Computed reactions and their energies (gas phase, no zero-point energy; reactants and products apart; from a machine-learned potential, ±3 kJ/mol)

reaction, reaction energy (kJ/mol)
C=C=CC1CO1.Nc1ccccc1>>N=C1C=CC=C[C@H]1C/C=C\[C@H]1CO1  -35
C=C=Cc1ccccc1.Nc1ccccc1>>C=C1[C@H]2C=C[C@H](C(N)=C2)[C@@H]1c1ccccc1  -39
C=C=CBr.Nc1ccccc1>>C=C1[C@@H]2C=C[C@@](N)(C=C2)[C@H]1Br  -50
C=C=CBr.Nc1ccccc1>>N[C@@]12C=C[C@@H](C=C1)/C(=C\Br)C2  -42
C=C=CBr.Nc1ccccc1>>NC1=C[C@H]2C=C[C@@H]1C/C2=C/Br  -60
C=C=CBr.Nc1ccccc1>>C=C1[C@H]2C=C[C@H](C=C2N)[C@H]1Br  -65
C=C=CBr.Nc1ccccc1>>C=C1[C@H](Br)[C@@H]2C=C[C@@]1(N)C=C2  -47
C=C=CBr.Nc1ccccc1>>NC1=C[C@H]2C=C[C@@H]1/C(=C\Br)C2  -59
C=C=CBr.Nc1ccccc1>>N=C1C=CC=CC1C/C=C/Br  -41
C#CC=C=C.Nc1ccccc1>>C=CC=C=CC1C=CC(=N)C=C1  -58
C#CC=C=C.Nc1ccccc1>>C=C1C=C=C[C@H]2C=CC(N)=C[C@@H]12  7
C#CC=C=C.Nc1ccccc1>>C=C1C=C=C[C@H]2C=CC=C[C@@]12N  31
C=C=CCCl.FB(F)F>>C=C(F)C(CCl)B(F)F  26
C=C=CS.FB(F)F>>C=C(B(F)F)C(F)S  17
C=C=CS.FB(F)F>>C=C=CSB(F)F.F  77
C=C=CS.FB(F)F>>CC1([B-](F)(F)F)C=[S+]1  70
C=C=CS.FB(F)F>>CC1=C[S+]1[B-](F)(F)F  4